Computed reactions and their energies (electronic energies, gas phase; relative to separate molecules; products apart, ions in contact; ±0.8 kcal/mol)

reaction, reaction energy (kcal/mol)
C=C(C)NC.OC1=C(S)CN1>>CN=C(C)C.OC1=C(S)CN1  -2.4
C=C(C)NC.OC1=C(S)CN1>>C[NH+]=C(C)C.OC1=C([S-])CN1  6.9
C=C(C)NC.OC1=C(S)CN1>>C=C(C)N(C)[C@]1(O)NC[C@H]1S  -22.1